Isomers, calculated energies in eV (gas phase, electronic energies; best shapes found; from a machine-learned potential)

NC1=CC=NNN1O < N=C1CC=NNN1O < N=NC1C/C(=N/O)N1 < N=C(C/C=N\N)N=O < [NH-]C1=CC=NN[NH+]1O
0.00, 0.18 ± 0.03, 0.22 ± 0.03, 0.51 ± 0.09, 1.21 ± 0.03